Substituent effects on [R]C(O)C(C)O (loss of water), calculated (gas phase, electronic energies; closed-shell steps only; lowest routes found; machine-learned potential)

R = dimethylphosphino: C[C@@H](O)[C@@H](O)P(C)C → C/C=C(\O)P(C)C.O

barrier, kJ/mol
C[C@@H](O)[C@@H](O)C=O → C/C=C(\O)C=O.O: 264 ± 1
C[C@@H](O)[C@@H](O)P(C)C → C/C=C(\O)P(C)C.O: 290 ± 2
C[C@@H](O)[C@@H](O)C(N)=O → C/C=C(\O)C(N)=O.O: 297 ± 2
C[C@@H](O)[C@@H](O)c1ccco1 → C/C=C(\O)c1ccco1.O: 303 ± 2
C#C[C@@H](O)[C@H](C)O → C#C/C(O)=C/C.O: 304 ± 1
C[C@@H](O)[C@@H](O)CCl → C/C=C(\O)CCl.O: 308 ± 2
CS[C@@H](O)[C@H](C)O → C/C=C(\O)SC.O: 314 ± 2
CC(O)CO → C/C=C\O.O: 314 ± 1
C[C@@H](O)[C@@H](O)S → C/C=C(\O)S.O: 315 ± 2
C[C@@H](O)[C@@H](O)CO → C/C=C(\O)CO.O: 316 ± 1
COc1ccc([C@@H](O)[C@H](C)O)cc1 → C/C=C(\O)c1ccc(OC)cc1.O: 317 ± 2
C[C@@H](O)[C@@H](O)CC(=O)O → C/C=C(\O)CC(=O)O.O: 317 ± 2
C[C@@H](O)[C@@H](O)CN → C/C=C(\O)CN.O: 318 ± 2
C[C@@H](O)[C@@H](O)CCO → C/C=C(\O)CCO.O: 320 ± 1
C[C@@H](O)[C@@H](O)Br → C/C=C(\O)Br.O: 334 ± 2
C[C@@H](O)[C@@H](O)Cl → C/C=C(\O)Cl.O: 337 ± 2